Computed reactant, transition state and product (electronic energies, gas phase; ±0.6 kcal/mol)

FC(F)C[S-] → FC1CS1.[F-] (loss of fluoride)

Reactant (Å):
C 0.483 -0.290 0.559
S -0.500 -1.143 1.825
C -0.382 0.276 -0.526
F -1.020 1.417 -0.136
F 0.375 0.663 -1.629
H 1.179 -0.974 0.067
H 1.068 0.539 0.969
H -1.133 -0.428 -0.877

Transition state (Å), 32.3 kcal/mol above it:
C 0.642 -0.240 0.536
S -0.634 -0.954 1.654
C -0.572 0.119 -0.132
F -1.091 1.322 0.071
F 0.349 0.666 -1.974
H 1.250 -0.962 0.011
H 1.190 0.595 0.948
H -1.065 -0.487 -0.862

Product (Å), at 24.7 kcal/mol:
C 0.672 0.063 0.498
S -0.661 -0.696 1.524
C -0.683 0.319 0.031
F -1.194 1.588 0.174
F 0.508 -1.281 -1.908
H 1.187 -0.631 -0.167
H 1.192 0.870 0.995
H -0.952 -0.173 -0.897

Bond lengths, start to saddle to product (Å; atoms in order): C3–F5 1.39, 2.13, 2.78; S2–C3 2.75, 2.09, 1.81


C=C(NC=N)C(C=S)CC → C=C1NC(N)SC=C1CC

Reactant (Å):
C 1.297 -0.673 1.434
C 0.162 -0.191 0.922
N -0.727 0.508 1.765
C -1.522 1.576 1.459
N -1.578 2.136 0.312
C -0.326 -0.473 -0.473
C -1.366 -1.559 -0.506
S -1.844 -2.528 0.696
C 0.776 -0.805 -1.489
C 1.704 0.371 -1.760
H 1.578 -0.469 2.458
H 1.953 -1.296 0.847
H -0.694 0.255 2.735
H -2.107 1.897 2.322
H -2.250 2.894 0.341
H -0.831 0.429 -0.833
H -1.816 -1.685 -1.491
H 0.287 -1.099 -2.419
H 1.340 -1.679 -1.155
H 2.253 0.659 -0.865
H 2.426 0.121 -2.537
H 1.133 1.237 -2.091

Transition state (Å), 19.7 kcal/mol above it:
C 1.547 -0.860 1.407
C 0.371 -0.391 0.985
N -0.418 0.361 1.911
C -1.376 1.202 1.518
N -1.422 1.617 0.289
C -0.219 -0.594 -0.367
C -1.407 -1.364 -0.454
S -2.487 -1.763 0.739
C 0.755 -0.634 -1.531
C 1.406 0.712 -1.827
H 1.904 -0.654 2.406
H 2.159 -1.471 0.764
H -0.522 -0.032 2.831
H -2.082 1.518 2.276
H -2.242 2.155 0.053
H -0.904 0.656 -0.381
H -1.670 -1.643 -1.476
H 0.210 -0.978 -2.412
H 1.534 -1.383 -1.351
H 1.925 1.098 -0.950
H 2.130 0.628 -2.636
H 0.657 1.448 -2.121

Product (Å), at -14.9 kcal/mol:
C 1.691 -0.255 1.217
C 0.381 -0.378 0.931
N -0.586 -0.178 1.935
C -1.788 0.527 1.571
N -1.507 1.864 1.103
C -0.112 -0.808 -0.381
C -1.428 -0.934 -0.645
S -2.742 -0.527 0.413
C 0.878 -1.103 -1.480
C 1.435 0.156 -2.143
H 2.011 0.072 2.197
H 2.453 -0.507 0.500
H -0.171 0.237 2.757
H -2.423 0.594 2.452
H -2.363 2.336 0.841
H -0.919 1.824 0.278
H -1.747 -1.301 -1.613
H 0.375 -1.710 -2.233
H 1.695 -1.709 -1.086
H 1.943 0.793 -1.420
H 2.146 -0.102 -2.927
H 0.629 0.736 -2.594

Changing bonds at start, saddle and product (Å; atoms numbered as listed): C6–H16 1.09, 1.43, 2.83; C4–S8 4.19, 3.26, 1.83; N5–H16 2.19, 1.28, 1.01


CN(CC(N)=O)[N+](=O)[O-] → C/N=C/C(N)=O.O=NO

Reactant (Å):
C 0.480 1.344 1.303
N 0.164 0.113 0.594
C 0.679 -0.086 -0.754
N 0.177 -1.025 1.380
O 0.163 -0.867 2.588
O 0.151 -2.093 0.787
C -0.356 -0.467 -1.805
N -1.649 -0.433 -1.412
O 0.010 -0.720 -2.934
H 1.505 1.348 1.678
H -0.203 1.470 2.134
H 0.343 2.156 0.596
H 1.447 -0.857 -0.770
H 1.126 0.852 -1.074
H -1.873 -0.384 -0.436
H -2.336 -0.790 -2.052

Transition state (Å), 46.2 kcal/mol above it:
C 0.554 1.530 1.154
N -0.159 0.513 0.397
C 0.457 0.033 -0.696
N 0.258 -1.064 1.629
O -0.013 -1.278 2.774
O 0.791 -1.912 0.870
C -0.405 -0.445 -1.834
N -1.700 -0.666 -1.509
O 0.077 -0.645 -2.931
H 1.640 1.435 1.082
H 0.240 1.496 2.193
H 0.259 2.493 0.734
H 0.791 -1.135 -0.155
H 1.421 0.439 -1.005
H -2.050 -0.314 -0.636
H -2.333 -0.921 -2.244

Product (Å), at -9.9 kcal/mol:
C 0.859 1.784 0.760
N 0.308 0.665 0.015
C 0.798 0.413 -1.126
N -1.049 -1.019 2.624
O -1.726 -1.730 3.271
O -1.620 -0.770 1.369
C 0.323 -0.700 -2.015
N -0.594 -1.550 -1.515
O 0.784 -0.772 -3.141
H 1.668 2.284 0.225
H 1.224 1.417 1.718
H 0.060 2.496 0.962
H -0.950 -0.180 0.935
H 1.602 1.002 -1.570
H -0.942 -1.493 -0.574
H -0.916 -2.288 -2.114

Bond lengths, start to saddle to product (Å; atoms in order): N2–N4 1.38, 2.04, 3.39; C3–H13 1.09, 1.33, 2.77; O6–H13 2.37, 1.29, 0.99